Isomers by computed energy, kcal/mol (gas phase, electronic energies; best shapes found; from a machine-learned potential)

CC(O)C(=N)[O-]  0.0
CC([O-])C(N)=O  10.4 ± 0.4
CC([O-])C(=N)O  24.8 ± 0.4
C/C(O)=C(/N)[O-]  28.4 ± 0.4
[CH2-]C(O)C(N)=O  40.6 ± 0.4

CC1(c2ccc(F)cc2)OCCO1  0.0
CC(OCC=O)c1ccc(F)cc1  8.9 ± 0.9
C/C(OCC=O)=C1\C=CC(F)=CC1  38.0 ± 0.9

CC/C(S)=C(\O)C#N  0.0
CCC(=S)C(=O)C=N  8.3 ± 0.6
CCC1(S)N=CC1=O  17.7 ± 0.6
C/C=C1/SC1(O)C=N  18.1 ± 0.6

C=CC(C)(C)/C(CN)=N/C  0.0
C=CC(C)(C)C(CN)N=C  1.1 ± 0.7
C[C@@H]1CN2C[C@@]1(C)[C@H]2CN  2.6 ± 0.7
CN1C[C@]2(C)CCNC[C@@H]12  8.5 ± 0.7
C=C[C@@]1(C)CN(C)[C@@H]1CN  9.5 ± 0.7